Calculated reaction energies (gas phase, electronic energies; reactants and products apart; closed-shell steps only; from a machine-learned potential)

reaction, reaction energy (kcal/mol)
C=C1CC=C(CC)C1O>>CCC1=CCC(C)C1=O,-21.2 ± 0.4
C=C1CC=C(CC)C1O>>C=C1CC[C@@]2(CC)O[C@@H]12,7.7 ± 0.4
C=C1CC=C(CC)C1O>>C/C=C1\[C@@H](O)[C@]2(C)C[C@H]12,28.1 ± 0.4
C=C1CC=C(CC)C1O>>C=CC/C=C(\C=O)CC,8.9 ± 0.4
C=C1CC=C(CC)C1O>>C=C(C=O)C/C=C/CC,6.5 ± 0.4
C=C1CC=C(CC)C1O>>C=C1CC1/C(=C\O)CC,33.3 ± 0.4
NCF.[CH2-][S+](C)C>>C=N.F.[CH2-][S+](C)C,18.4 ± 0.5
C=CCC(F)CF>>C=C/C=C/CF.F,10.0 ± 0.5
C=CCC(F)CF>>C=CC/C=C\F.F,13.6 ± 0.5
C=CCC(F)CF>>C=CC/C=C/F.F,14.2 ± 0.5
C=CCC(F)CF>>C=CCC(=C)F.F,10.2 ± 0.5
C=CCC(F)CF>>C[C@@H]1C[C@H](F)[C@H]1F,-2.5 ± 0.5
C=CCC(F)CF>>FC[C@H]1C[C@H](F)C1,0.9 ± 0.5
C#CC(O)(Cl)/C=N/O>>C#CC(=O)/C=N/O.Cl,4.3 ± 0.6
C#CC(O)(Cl)/C=N/O>>C#C/C(O)=C/N=O.Cl,18.7 ± 0.6
C#CC(O)(Cl)/C=N/O>>C=C1[C@@H](N=O)[C@]1(O)Cl,20.2 ± 0.6
C#CC(O)(Cl)/C=N/O>>C#CC(O)(Cl)C#N.O,-20.8 ± 0.6
C#CC(O)(Cl)/C=N/O>>C=C1OC1(Cl)/C=N/O,4.4 ± 0.6
C#CC(O)(Cl)/C=N/O>>C#C.O=C(Cl)/C=N/O,6.4 ± 0.6
C=NOC(=O)CCOC>>C#N.COCCC(=O)O,-32.9 ± 0.6
C=NOC(=O)CCOC>>C=CC(=O)ON=C.CO,16.7 ± 0.6
C=NOC(=O)CCOC>>C=NO/C(O)=C\COC,22.4 ± 0.6
C=NOC(=O)CCOC>>C=NO/C(O)=C/COC,20.5 ± 0.6
C=NOC(=O)CCOC>>CN=O.COCC=C=O,46.6 ± 0.6
C=COC1=CCC(F)C1>>C#C.O=C1CCC(F)C1,19.5 ± 0.6
C=COC1=CCC(F)C1>>C=COC1=CC=CC1.F,11.6 ± 0.6
C=COC1=CCC(F)C1>>C/C=[O+]\[C-]1C=CC(F)C1,42.7 ± 2.1
C=COC1=CCC(F)C1>>O=CCC1=CCC(F)C1,-15.5 ± 0.6
C#C/N=C\C(O)C#N>>C=C=N/C=C(/O)C#N,-18.2 ± 0.6
C#C/N=C\C(O)C#N>>C=C=N[C@@H]1O[C@H]1C#N,-3.0 ± 0.6
NC(=O)OC#CO>>N=C=O.OC#CO,18.8 ± 0.5
NC(=O)OC#CO>>N=C(O)OC#CO,18.2 ± 0.5
COC(=O)CC(F)CO>>CO[C@@]1(O)C[C@@H](F)CO1,9.7 ± 0.6
COC(=O)CC(F)CO>>CO[C@@]1(O)C[C@H](F)CO1,8.2 ± 0.6
COC(=O)CC(F)CO>>CO.O=C1CC(F)CO1,11.5 ± 0.6
COC(=O)CC(F)CO>>COC(=O)/C=C/CO.F,14.0 ± 0.6
COC(=O)CC(F)CO>>COC(=O)C/C=C/O.F,11.9 ± 0.6
COC(=O)CC(F)CO>>C=C(F)CC(=O)OC.O,13.1 ± 0.6
COC(=O)CC(F)CO>>C=C(O)OC.O/C=C/F,54.0 ± 0.6
COC(=O)CC(F)CO>>C=O.COC(=O)CCF,22.4 ± 0.6
COC(=O)CC(F)CO>>C=O.O[C]CC(F)CO,90.7 ± 0.6
C=CCC(F)CO>>C[C@@H]1C[C@H](F)CO1,-11.3 ± 0.5
C=CCC(F)CO>>C[C@@H]1C[C@@H](F)CO1,-11.9 ± 0.5
C=CCC(F)CO>>C=C/C=C\CO.F,13.1 ± 0.5
C=CCC(F)CO>>C=CC/C=C/O.F,12.3 ± 0.5
C=CCC(F)CO>>FC1CCCOC1,-11.9 ± 0.5
C=CCC(F)CO>>C=CCC(=C)F.O,11.6 ± 0.5
C=CCC(F)CO>>O[C@@H]1CCC[C@H]1F,-16.4 ± 0.5
CC/C(=C/N)CF>>C=C(C=N)CC.F,6.8 ± 0.5
N#CC(=O)CC1CO1>>N#CC(=O)/C=C\CO,-11.9 ± 0.6
N#CC(=O)CC1CO1>>C=C(C#N)OCC=O,-4.7 ± 0.6
N#CC(=O)CC1CO1>>CC(=O)CC(=O)C#N,-27.4 ± 0.6
N#CC(=O)CC1CO1>>N#CC(=O)CCC=O,-24.6 ± 0.6
N#CC(=O)CC1CO1>>N#C/C(O)=C\C1CO1,5.2 ± 0.6